Calculated reactions (gas phase, electronic energies; relative to separate molecules; closed-shell steps only)

**CN1CN1CF.COC1N[SiH2]1**

| product | barrier (kJ/mol) |
|---|---|
| CNCN(CF)[SiH2]N[C]OC | 92 ± 9 |
| COC1N[SiH2]N(CF)CN1C | 133 ± 9 |
| C=NC(N[SiH2]N(C)CF)OC | 242 ± 3 |


**CO/C(C)=C1/CN1**

| product | barrier (kJ/mol) |
|---|---|
| COC1(C)N=C1C | 249 ± 2 |
| CN=C=C(C)OC | 257 ± 2 |
| CO[C@]1(C)[C@H]2CN21 | 265 ± 2 |